Calculated reactions, lowest barriers found (gas phase, no zero-point energy; reactants and products apart; closed-shell steps only)

From N/N=C(/N)CCl.O=C1CC2ON12

| product | barrier (kcal/mol) | reaction energy (kcal/mol) |
|---|---|---|
| N/C(CCl)=N/NC(=O)CC1NO1 | 19.3 ± 0.8 | -39.9 ± 0.8 |
| N/C(=C\Cl)N(N)[C@]1(O)C[C@@H]2ON21 | 24.3 ± 0.8 | -2.4 ± 0.8 |
| N=N[C@](N)(CCl)[C@@]1(O)C[C@H]2ON21 | 25.5 ± 0.8 | -6.5 ± 0.8 |

* * *

From C=C(CO)[SiH2]C

| product | barrier (kcal/mol) | reaction energy (kcal/mol) |
|---|---|---|
| C=C=C.C[SiH2]O | 51.7 ± 0.4 | +0.3 ± 0.4 |
| C[SiH2]C1(C)CO1 | 67.8 ± 0.4 | +10.6 ± 0.4 |
| C[Si@H]1C[C@@H]1CO | 74.3 ± 2.0 | +8.4 ± 0.4 |
| C=C[SiH2]C.C=O | 89.8 ± 0.5 | +20.3 ± 0.4 |

* * *

From Cc1coc2c1OCB2

| product | barrier (kcal/mol) | reaction energy (kcal/mol) |
|---|---|---|
| C/B=C1/OC=C(C)C1=O | 62.0 ± 0.6 | +20.3 ± 0.6 |
| C=C=COC1=COCB1 | 132.1 ± 0.6 | +51.1 ± 0.6 |